Computed reactions and their energies (gas phase, electronic energies; relative to separate molecules; products apart, ions in contact; closed-shell steps only)

Reactant: C=COC(/C=C/OC)CN
Product: COC(/C=C/CN)CC=O
Reaction energy: -49 ± 3 kJ/mol

Reactant: C=COC(/C=C/OC)CN
Product: CC=O.CO/C=C/C=C\N
Reaction energy: -4 ± 3 kJ/mol

Reactant: C=COC(/C=C/OC)CN
Product: C=COC(/C=C/CN)OC
Reaction energy: 2 ± 3 kJ/mol

Reactant: C=COC(/C=C/OC)CN
Product: CC=O.COC=C=CCN
Reaction energy: 91 ± 3 kJ/mol

* * *

Reactant: C/C(C(=O)F)=[N+](\C)S[O-].CC=C=CC=S
Product: C/C=C1/OSN(C)[C@@](C)(C(=O)F)[C@H]1C=S
Reaction energy: -179 ± 4 kJ/mol

* * *

Reactant: C/C(O)=C/OC(F)=C=O
Product: C[C@@]1(O)C(=O)[C@]2(F)O[C@@H]21
Reaction energy: -41 ± 3 kJ/mol

Reactant: C/C(O)=C/OC(F)=C=O
Product: CC1=COC(F)(C=O)O1
Reaction energy: -176 ± 3 kJ/mol

Reactant: C/C(O)=C/OC(F)=C=O
Product: CC(=O)C=O.O=C=CF
Reaction energy: -27 ± 3 kJ/mol

Reactant: C/C(O)=C/OC(F)=C=O
Product: CC(O)(C=O)OC#CF
Reaction energy: 73 ± 3 kJ/mol

* * *

Reactant: COC([O-])/C=C/OC(F)(F)F
Product: C#C.COC=O.[O-]C(F)(F)F
Reaction energy: -72 ± 3 kJ/mol

Reactant: COC([O-])/C=C/OC(F)(F)F
Product: CO/C=C\C=O.[O-]C(F)(F)F
Reaction energy: -171 ± 3 kJ/mol

* * *

Reactant: CCP(CO)C(=O)O[SiH3]
Product: C=P(O)(CC)C(=O)O[SiH3]
Reaction energy: 12 ± 3 kJ/mol

* * *

Reactant: CC(C)(CN)C(C)(C)CO
Product: C=O.CC(C)C(C)(C)CN
Reaction energy: 80 ± 3 kJ/mol

Reactant: CC(C)(CN)C(C)(C)CO
Product: CC(C)=CN.CC(C)CO
Reaction energy: 67 ± 3 kJ/mol

* * *

Reactant: N#C/C(N)=[NH+]\[S-].N1OC2=C(OO2)P1
Product: N#CC(=N)[NH+]=S.O=C1ONPC1[O-]
Reaction energy: -371 ± 9 kJ/mol

Reactant: N#C/C(N)=[NH+]\[S-].N1OC2=C(OO2)P1
Product: N#CC(=N)N[S-].N1OC2O[O+]=C2P1
Reaction energy: -16 ± 9 kJ/mol

* * *

Reactant: CCC(O)/C=C(\C)SC
Product: C=C(/C=C/CC)SC.O
Reaction energy: 45 ± 3 kJ/mol

Reactant: CCC(O)/C=C(\C)SC
Product: C/C=C/C=C(\C)SC.O
Reaction energy: 32 ± 3 kJ/mol

Reactant: CCC(O)/C=C(\C)SC
Product: C=C(/C=C\CC)SC.O
Reaction energy: 51 ± 3 kJ/mol

Reactant: CCC(O)/C=C(\C)SC
Product: CC[C@@H]1O[C@H]1[C@@H](C)SC
Reaction energy: 41 ± 3 kJ/mol

Reactant: CCC(O)/C=C(\C)SC
Product: C=C(/C=C/O)SC.CC
Reaction energy: 81 ± 3 kJ/mol

Reactant: CCC(O)/C=C(\C)SC
Product: CC.CS/C(C)=C/C=O
Reaction energy: 31 ± 3 kJ/mol

* * *

Reactant: O=C[C@@]1(F)CN([SiH3])O[C@@H]1Br
Product: O=C[C@@]1(F)CN[SiH2]O[C@@H]1Br
Reaction energy: -331 ± 3 kJ/mol

Reactant: O=C[C@@]1(F)CN([SiH3])O[C@@H]1Br
Product: O=C[C@@](F)(CN=[SiH2])[C@H](O)Br
Reaction energy: -55 ± 3 kJ/mol

Reactant: O=C[C@@]1(F)CN([SiH3])O[C@@H]1Br
Product: O=CC1(F)C[NH+]([SiH3])O[C-]1Br
Reaction energy: 252 ± 3 kJ/mol

Reactant: O=C[C@@]1(F)CN([SiH3])O[C@@H]1Br
Product: F.O=CC1=CN([SiH3])OC1Br
Reaction energy: -19 ± 3 kJ/mol

* * *

Reactant: CSC(C)(N)N.C[C@@H]1[C@@H](O)[C@H]1O
Product: CCC(O)C=O.CSC(C)(N)N
Reaction energy: -92 ± 4 kJ/mol

* * *

Reactant: CN=C=C1C=NC1
Product: C=NC=C=C=NC
Reaction energy: 30 ± 2 kJ/mol

Reactant: CN=C=C1C=NC1
Product: C/N=C/C1=CN=C1
Reaction energy: 91 ± 2 kJ/mol

* * *

Reactant: C/C(F)=C/C=C/F
Product: C[C@@]1(F)C=C[C@@H]1F
Reaction energy: 47 ± 2 kJ/mol

Reactant: C/C(F)=C/C=C/F
Product: C=C(F)/C=C\CF
Reaction energy: 23 ± 2 kJ/mol

Reactant: C/C(F)=C/C=C/F
Product: C=C=C/C=C/F.F
Reaction energy: 124 ± 2 kJ/mol

Reactant: C/C(F)=C/C=C/F
Product: C#C/C=C(/C)F.F
Reaction energy: 108 ± 2 kJ/mol